Calculated relative energies of isomers, kcal/mol (electronic energies, gas phase; best shapes found; from a machine-learned potential, ±0.6 kcal/mol)

NCCSSCC(=O)O < NCC1SSCC1(O)O < NCCSSC=C(O)O
0.0, 4.8, 13.8

---

CO[C@]1(C)[C@@H](N)CC[C@H]1C < C=C(C)[C@](C)(OC)[C@H](C)N < CO[C@]1(C)[C@H](C)NC1(C)C
0.0, 15.2, 17.7

---

C=NCC(C)/N=C/C < C=NC(C)C/N=C\C < C=CCNC(C)N=C < C=N[C@H](C)N1C[C@H]1C
0.0, 3.0, 10.5, 15.0

---

C1CCSSCSC1 < SCSSCC1CC1 < SSCSCC1CC1 < S=S(CS)CC1CC1
0.0, 21.4, 23.3, 32.5